[1,3] shift of a group: 15 computed examples (gas phase, electronic energies; closed-shell steps only)

barrier in kJ/mol
CC#CC[SiH2]CCO → C=C=C(C)[SiH2]CCO: 222 ± 2
C#CP(C)C(C)C → CC=C=PC(C)C: 310 ± 9
OC/N=C(\F)OCO → C=NC(O)(F)OCO: 255 ± 2
C#CC[SiH2]CCOC → C=C=C[SiH2]CCOC: 209 ± 2
CC1(Cl)ONC2=C1C=CC2=O → CC1=C2C=CC(=O)C2(Cl)NO1: 63 ± 3
C=NC(Cl)(OCS)SO → OS/C(Cl)=N/COCS: 227 ± 3
CC(=O)N(N)CF → C/C(=N\N)OCF: 306 ± 2
ClCC1=CCNO1 → C=C1ONCC1Cl: 218 ± 9
[SiH3]Cc1cccs1 → C=C1SC=CC1[SiH3]: 229 ± 2
CC(=O)[SiH2]CC(=O)O → C=C(O)O[SiH2]C(C)=O: 128 ± 2
N#CC1(Br)CCC1=C=O → N#CC1=C(C(=O)Br)CC1: 127 ± 3
S=C=C=NN1NS1 → S=C=C1N=NNS1: 63 ± 9
C#CC1(F)CN1 → FC=C=C1CN1: 292 ± 2
N#C[SiH2]CC(=O)O → C=C(O)O[SiH2]C#N: 135 ± 2
C=C=NCNC(C)C → CC(C)NCCC#N: 157 ± 2